Computed activation energies (gas phase, electronic energies; relative to the pair in contact; machine-learned potential, ±0.5 kcal/mol)

product, barrier (kcal/mol)

From C/C=C/CF.[OH-]
O.[CH2-]/C=C/CF	7
C[CH-]C(O)CF	20

From C=C(C)S(C)=O.[OH-]
C=C(C)S(=C)[O-].O	4
C=C([CH2-])S(C)=O.O	8
[CH2-]C(C)(O)S(C)=O	10
O.[CH-]=C(C)S(C)=O	11

From C=C(C)c1ccc(Cl)cc1.[OH-]
C=C(C)c1[c-]cc(Cl)cc1.O	6
C=C([CH2-])c1ccc(Cl)cc1.O	7
C=C(C)c1c[c-]c(Cl)cc1.O	8
[CH2-]C(C)(O)c1ccc(Cl)cc1	16